Computed reactions, easiest found (electronic energies, gas phase; reactants and products apart; closed-shell steps only)

Start: C=C(C=O)CP.COCC1OP1

| product | barrier (kcal/mol) | reaction energy (kcal/mol) |
|---|---|---|
| COC[C@H]1OP1[C@@](C)(C=O)CP | 23 ± 1 | -26 ± 1 |
| C=C(CP)COP1OC1COC | 41 ± 1 | -30 ± 1 |
| COCC1(C/C(=C\O)CP)OP1 | 54 ± 1 | -22 ± 1 |

Start: CC1=NCCCC1=S

| product | barrier (kcal/mol) | reaction energy (kcal/mol) |
|---|---|---|
| CC1=C(S)CCC=N1 | 57 ± 1 | 2 ± 1 |
| CC1=[N+]=CCCC1[S-] | 57 ± 1 | 43 ± 2 |
| CC1=NCCC=C1S | 58 ± 1 | 2 ± 1 |
| C=CC/N=C(/C)C=S | 65 ± 1 | 29 ± 1 |
| C=C1NCCCC1=S | 66 ± 1 | 7 ± 1 |
| C=CC(=S)C(C)N=C | 96 ± 1 | 28 ± 1 |

Start: CC[C@]1(O)C[C@@]1(C)F

| product | barrier (kcal/mol) | reaction energy (kcal/mol) |
|---|---|---|
| C=C(C)C(=O)CC.F | 37 ± 1 | -11 ± 1 |
| C/C=C(\O)CC(C)F | 66 ± 2 | -15 ± 1 |
| CCC1(O)C=C1C.F | 70 ± 1 | 31 ± 1 |
| CCC1=CC1(C)F.O | 73 ± 1 | 28 ± 1 |
| C/C=C1\CC1(C)F.O | 80 ± 1 | 23 ± 1 |
| C/C=C1/CC1(C)F.O | 80 ± 1 | 23 ± 1 |

Start: C=C(C)C(=N)COC(C)=O

| product | barrier (kcal/mol) | reaction energy (kcal/mol) |
|---|---|---|
| C=C(C)C1=COC(C)(O)N1 | 53 ± 1 | 6 ± 1 |
| C=C(O)OCC(=N)C(=C)C | 55 ± 1 | 24 ± 1 |
| CC1=C2COC(C)(N2)OC1 | 66 ± 1 | 36 ± 1 |
| C=C1OCC(=N)C(C)CO1 | 70 ± 1 | 21 ± 1 |
| CC(=O)OCC1=NC1(C)C | 72 ± 2 | 20 ± 1 |
| C.C=C(C)C1=NC(=O)OC1 | 98 ± 1 | -1 ± 1 |

Start: CP(C)C.N=CCC=O

| product | barrier (kcal/mol) | reaction energy (kcal/mol) |
|---|---|---|
| CP(C)CC(O)CC=N | 76 ± 1 | -14 ± 1 |
| CC=N.CP(C)CC=O | 87 ± 1 | -2 ± 1 |

Start: CC(=N)CO

| product | barrier (kcal/mol) | reaction energy (kcal/mol) |
|---|---|---|
| CC(N)C=O | 39 ± 1 | 0 ± 1 |
| C/C(N)=C\O | 69 ± 1 | 7 ± 1 |
| CC(=N)C=O.[H][H] | 97 ± 1 | 28 ± 1 |
| C=O.CC=N | 99 ± 1 | 25 ± 1 |
| CC#N.CO | 100 ± 2 | 10 ± 1 |
| C.N#CCO | 103 ± 1 | 11 ± 1 |

Start: CCCOP(C)CN

| product | barrier (kcal/mol) | reaction energy (kcal/mol) |
|---|---|---|
| C/P=C\N.CCCO | 65 ± 1 | 28 ± 1 |
| C=CC.CP(O)CN | 67 ± 1 | 14 ± 1 |
| CCCNCP(C)O | 69 ± 1 | -6 ± 1 |
| CCC=O.CPCN | 86 ± 1 | 26 ± 1 |
| C=C.COP(C)CN | 92 ± 1 | 29 ± 1 |
| C=N.CCCOPC | 92 ± 1 | 28 ± 1 |

Start: C=CC(C)(OC)POC

| product | barrier (kcal/mol) | reaction energy (kcal/mol) |
|---|---|---|
| COP1[C@H](C)[C@@]1(C)OC | 43 ± 1 | -7 ± 1 |
| C/C=C(\C)POC.C=O | 46 ± 1 | 6 ± 1 |
| C=C/C(C)=P/OC.CO | 53 ± 1 | 4 ± 1 |
| COC/C=C(\C)POC | 66 ± 1 | -1 ± 1 |
| C.C=C/C(OC)=P\OC | 85 ± 2 | 10 ± 1 |